Loss of ethylene: 12 computed examples (electronic energies, gas phase; products apart; closed-shell steps only; from a machine-learned potential, ±0.6 kcal/mol)

reaction energy in kcal/mol
C=CC/C=C(\S)CC>>C=C.C=CC(=S)CC  20.7
CCOC(C)=C=CPN>>C=C.CC(=O)/C=C\PN  -5.1
CC/C=C(\CF)OCC>>C=C.CCCC(=O)CF  6.9
CC[C@@]1(OC)N=CC[C@@H]1F>>C=C.COC1=NCCC1F  18.8
CCN(C)C(=O)CBr>>C/N=C(/O)CBr.C=C  34.5
CBN=C=CCC>>C#CNBC.C=C  35.8
CCC(C)(/N=C/[SiH3])C(=O)S>>C=C.CC(/N=C/[SiH3])=C(\O)S  38.2
C=C(CN=O)C(O)(F)CC>>C/C(CN=O)=C(\O)F.C=C  31.2
CCC(O)(C#N)CN>>C=C.N=C=C(O)CN  60.4
CCC(=O)/C(C)=C(/C)O>>C=C.CC(=C=O)C(C)O  48.4
CCN(C)C(=O)CBr>>C=C.CNC(=O)CBr  18.9
CCC(=O)CC(C)F>>C=C.CC(F)CC=O  33.3